Addition: 6 computed examples (electronic energies, gas phase; relative to separate molecules; closed-shell steps only)

(reaction energy, barrier; kJ/mol)
CC1N/C1=C/Cl.N#CCN=C=O → CC1/C(=C\Cl)[NH+]1/C([O-])=N/CC#N: 17 ± 4, 30 ± 4
CC(=[OH+])C1[BH2-]C1.S=CCCl → C/C(=[O+]/[C@@H](S)CCl)[C@H]1[BH2-]C1: -54 ± 3, 123 ± 3
C=C(C)COO.O=CO → C=C(C)COOC(O)O: -15 ± 2, 156 ± 2
CPNC(C)O.CSc1ncco1 → CSC1=NC[C@@H](P(C)N[C@@H](C)O)O1: -69 ± 4, 210 ± 4
C=CC(=C)C.OOCCF → CC(C)=CCC(F)COO: -100 ± 3, 235 ± 9
C=CC(=C)C.OOCCF → C/C=C(/C)CC(F)COO: -100 ± 3, 241 ± 9